[R]C(C)=O with 1,3-butadiene (addition): calculated barriers against R (gas phase, no zero-point energy; relative to separate molecules; closed-shell steps only; lowest routes found)

R = methoxy: C=CC=C.COC(C)=O → C=C=CCC(C)(O)OC

barrier, eV
C=CC=C.CC(=O)C=O → C=C=CCC(C)(O)C=O: 1.70 ± 0.02
C=CC=C.CC(=O)C(F)F → C=C=CCC(C)(O)C(F)F: 1.77 ± 0.03
C=CC=C.CC=O → C=C=CCC(C)O: 1.86 ± 0.01
C=CC=C.CC(=O)Cl → C=C=CCC(C)(O)Cl: 1.98 ± 0.02
C=CC=C.COCC(C)=O → C=C=CCC(C)(O)COC: 2.01 ± 0.02
C=CC=C.CC(=O)F → C=C=CCC(C)(O)F: 2.10 ± 0.02
C=CC=C.COC(C)=O → C=C=CCC(C)(O)OC: 2.50 ± 0.02